Computed barriers for different R in [R]C=CC(C)=O with cyclopentadiene ([4+2] cycloaddition) (gas phase, no zero-point energy; relative to separate molecules; lowest routes found; ±0.8 kcal/mol)

R = mercapto: C1=CCC=C1.CC(=O)/C=C/S → CC(=O)[C@H]1[C@H](S)[C@H]2C=C[C@@H]1C2

| R | barrier (kcal/mol) | reaction energy (kcal/mol) |
|---|---|---|
| trifluoromethyl | 10.3 | -31.8 |
| carbamoyl | 10.7 | -30.1 |
| allyl | 14.2 | -26.2 |
| methylthio | 14.7 | -25.4 |
| carboxymethyl | 15.0 | -27.3 |
| mercapto | 15.4 | -25.4 |